Retro-[2+2] cycloaddition, calculated barrier (electronic energies, gas phase; closed-shell steps only; machine-learned potential)

(barrier; kJ/mol)
- NC1=C(F)N2COC2C1 → C=O.NC1=C(F)N=CC1: 174 ± 3
- OC[C@@]12CC[C@@H]1[C@@H](F)O2 → O=CF.OCC1=CCC1: 209 ± 3
- C[C@@]1(Cl)[C@H](N)O[C@H]1N=O → C/C(Cl)=C\N=O.NC=O: 213 ± 3
- C=C(C)C1C=NC1=S → C#N.C=C(C)C=C=S: 219 ± 2
- O[C@@]1(Cl)O[C@@H]2CC[C@@H]21 → C1=CCC1.O=C(O)Cl: 220 ± 2
- NOC[C@@H]1O[C@H](Cl)C1=O → NOCC=C=O.O=CCl: 220 ± 9
- O=C1NCC1=C(Cl)Cl → C=N.O=C=C=C(Cl)Cl: 254 ± 2
- CN1CCC1(Br)Br → C=C.CN=C(Br)Br: 271 ± 9
- O=C1NCC1=C(Cl)Cl → C=C=C(Cl)Cl.N=C=O: 272 ± 2
- CCC[C@@H](F)[C@@H]1CCP1C → C=C.CCCC(F)/C=P\C: 301 ± 9
- C/N=C(/C)C1OC=C1C → C#CC.C/N=C(/C)C=O: 317 ± 3
- C=C1CC(OC(=O)O)N1 → C=C=C.N=COC(=O)O: 348 ± 9